Calculated reactions, lowest barriers found (electronic energies, gas phase; products apart; closed-shell steps only)

From Cc1ccc([C@H]2CC[C@H]2C(F)F)cc1
→ CC1=CC/C(=C/CCC=C(F)F)C=C1: barrier 72 ± 1 kcal/mol; ΔE = 33 ± 1 kcal/mol

From OC1CCC1
→ C=C.C=CO: barrier 69 ± 2 kcal/mol; ΔE = 21 ± 1 kcal/mol
→ C=CCCO: barrier 75 ± 1 kcal/mol; ΔE = -2 ± 1 kcal/mol
→ C1=CCC1.O: barrier 75 ± 1 kcal/mol; ΔE = 19 ± 1 kcal/mol
→ CC/C=C/O: barrier 76 ± 2 kcal/mol; ΔE = -6 ± 1 kcal/mol
→ CCCC=O: barrier 76 ± 1 kcal/mol; ΔE = -14 ± 1 kcal/mol
→ O=C1CCC1.[H][H]: barrier 90 ± 1 kcal/mol; ΔE = 20 ± 1 kcal/mol
→ OCC1CC1: barrier 92 ± 1 kcal/mol; ΔE = 4 ± 1 kcal/mol

From CN(C)[C@H]1CC[C@@H]1B(O)O
→ C=CB(O)O.C=CN(C)C: barrier 49 ± 2 kcal/mol; ΔE = 15 ± 1 kcal/mol
→ CNC.OB(O)C1=CCC1: barrier 60 ± 1 kcal/mol; ΔE = 23 ± 1 kcal/mol

From O=C[C@H]1CC[C@@H]1C(=O)O
→ O=C(O)C1CCC=CO1: barrier 50 ± 2 kcal/mol; ΔE = -6 ± 1 kcal/mol
→ OC1(O)OC=C2CCC21: barrier 57 ± 1 kcal/mol; ΔE = 30 ± 1 kcal/mol
→ C=CC(/C=C\O)C(=O)O: barrier 62 ± 2 kcal/mol; ΔE = 6 ± 1 kcal/mol
→ OC1=C2CC[C@@H]2[C@H](O)O1: barrier 64 ± 1 kcal/mol; ΔE = 34 ± 1 kcal/mol
→ O=C(O)C1CC/C1=C\O: barrier 73 ± 1 kcal/mol; ΔE = 9 ± 1 kcal/mol
→ O=C=O.O=CC1CCC1: barrier 77 ± 1 kcal/mol; ΔE = -3 ± 1 kcal/mol